[1,5] shift of a group, calculated (gas phase, electronic energies; closed-shell steps only; from a machine-learned potential)

(barrier, reaction energy; kcal/mol)
- N=C1[SiH2]/C1=C/C(=O)[SiH3] → O=C=CC1=C(N[SiH3])[SiH2]1: 15.7 ± 0.6, -34.4 ± 0.6
- C=NC(O)=C=C(O)Cl → OC#C/C(O)=N\CCl: 26.4 ± 0.6, -3.8 ± 0.6
- C=C/C(=N\C(C)F)C(=O)Br → C/C=N/C(=C\CF)C(=O)Br: 42.5 ± 0.7, +0.1 ± 0.7
- C=NC(O)=C=C(O)Cl → OC/N=C(/O)C#CCl: 44.0 ± 0.6, -2.9 ± 0.6
- C#CB(CC)NC(C)Cl → C/C=[NH+]/[B-](=C=CCl)CC: 48.8 ± 0.7, +36.3 ± 0.7
- C=C1CC2=CC=CC12F → C=C1CC2(F)C=CC=C12: 51.8 ± 0.6, -3.1 ± 0.6
- C#CC(=S)/C=C1\[C@H](O)[Si@@H]1C → C#C/C(=C/C1=C[SiH]1C)SO: 54.8 ± 0.8, +1.2 ± 0.7
- C=C(C)/C=C(\CO)C(N)O → C=C(/C=C(/C)CO)C(N)O: 56.3 ± 0.7, -0.3 ± 0.7
- C=C/C(C)=C(\C)CS → C=C(C)/C(C)=C\CS: 58.9 ± 2.1, +1.0 ± 0.6
- FC1C=C2CC=C21 → FC1CC2=C1C=C2: 66.1 ± 0.8, +15.7 ± 0.8
- CC1=C=C(C(C)F)C(C)=CC1 → CC1=C([C@H](C)F)C#CC[C@H]1C: 77.7 ± 0.8, +17.1 ± 0.8
- C=Cc1csn(C)c1=O → CN1CC=C(C=S)C1=O: 80.3 ± 2.1, -4.1 ± 0.6